Computed reactions, easiest found (gas phase, electronic energies; products apart; machine-learned potential)

From C=C(C)C1=C[C@@H]2CC[C@H]1C2

| product | reaction energy (kcal/mol) | barrier (kcal/mol) | kind |
|---|---|---|---|
| C=C.C=C(C)C1=CCC=C1 | 30.6 ± 0.4 | 49.4 ± 0.4 | retro-[4+2] cycloaddition |
| C=C(C)C1=CCC[C@@H]2C[C@H]12 | 11.4 ± 0.4 | 64.1 ± 2.0 | [1,3] shift of a group |
| C=C(C)[C@]12C[C@@H]3CC[C@H]1[C@@H]32 | 23.7 ± 0.4 | 83.6 ± 2.0 |  |
| CC(C)=C1[C@H]2C[C@@H]3[C@H](C2)[C@H]13 | 3.1 ± 0.4 | 96.0 ± 0.4 |  |